Lowest calculated barriers found (electronic energies, gas phase; reactants and products apart; closed-shell steps only; from a machine-learned potential)

{
 "reactant": "C#CCCCC#N",
 "reactions_kj_mol": [
  {
   "product": "C=C=C.C=CC#N",
   "barrier": 238,
   "reaction_energy": 109,
   "error": 2
  },
  {
   "product": "C#CC=C.C=C=N",
   "barrier": 297,
   "reaction_energy": 210,
   "error": 2
  },
  {
   "product": "C1=C2CCCC2=N1",
   "barrier": 364,
   "reaction_energy": 220,
   "error": 2
  },
  {
   "product": "C#CCCC1C=N1",
   "barrier": 372,
   "reaction_energy": 186,
   "error": 9
  },
  {
   "product": "C#CCCC=C=N",
   "barrier": 394,
   "reaction_energy": 116,
   "error": 2
  },
  {
   "product": "C#CC1CCC1=N",
   "barrier": 417,
   "reaction_energy": 94,
   "error": 2
  },
  {
   "product": "N=C1C=C=CCC1",
   "barrier": 459,
   "reaction_energy": 99,
   "error": 2
  }
 ]
}

{
 "reactant": "C/C=N/S.C1CSON1",
 "reactions_kj_mol": [
  {
   "product": "CC(NS)N1CCSO1",
   "barrier": 150,
   "reaction_energy": -64,
   "error": 3,
   "type": "addition"
  },
  {
   "product": "C.S/N=C/N1CCSO1",
   "barrier": 457,
   "reaction_energy": -20,
   "error": 3
  }
 ]
}

{
 "reactant": "C/N=C/[C@H](S)[C@H]1CCC1=O",
 "reactions_kj_mol": [
  {
   "product": "CN[C@@H]1OC2=CC[C@@H]2[C@H]1S",
   "barrier": 181,
   "reaction_energy": 96,
   "error": 3
  },
  {
   "product": "C/N=C/[C@@H]1S[C@]2(O)CC[C@H]12",
   "barrier": 199,
   "reaction_energy": 46,
   "error": 3
  },
  {
   "product": "CC[C@H]1C(=O)S[C@H]1/C=N/C",
   "barrier": 277,
   "reaction_energy": -63,
   "error": 3
  },
  {
   "product": "CCC(=O)/C=C(S)/C=N/C",
   "barrier": 321,
   "reaction_energy": -36,
   "error": 3
  },
  {
   "product": "C/N=C/[C@H](S)[C@H]1C[C@@H]1C=O",
   "barrier": 329,
   "reaction_energy": 36,
   "error": 3
  },
  {
   "product": "C/N=C/C(S)C1(C=O)CC1",
   "barrier": 330,
   "reaction_energy": 29,
   "error": 3
  },
  {
   "product": "C/N=C/C=S.O=C1CCC1",
   "barrier": 351,
   "reaction_energy": 104,
   "error": 3
  }
 ]
}